Computed reactions, easiest found (gas phase, no zero-point energy; reactants and products apart; closed-shell steps only)

reaction, barrier, reaction energy (kJ/mol)
C#CC1=[O+][BH2-]C(C)(CC)O1 >> C#C[C@H]1OB[C@](C)(CC)O1  165 ± 3  -60 ± 3
CC(C)C1(Cl)C[SiH2]CC1=S >> CC(C)=C1C[SiH2]CC1=S.Cl  190 ± 3  62 ± 3
CC(C)C1(Cl)C[SiH2]CC1=S >> CC(C)C1(Cl)C[SiH2]C=C1S  240 ± 3  -5 ± 3
CC(C)C1(Cl)C[SiH2]CC1=S >> CC(C)C(C)(Cl)C(=S)C=[SiH2]  350 ± 3  161 ± 3
CC(C)C1(Cl)C[SiH2]CC1=S >> C[C@H]1C[Si@H]2CC(=S)[C@]1(Cl)C2.[H][H]  353 ± 3  80 ± 3
CCB(O)C(=N)N=O >> CCB(O)[N+]([O-])=C=N  146 ± 9  -15 ± 9
CCB(O)C(=N)N=O >> CCB(O)ON=C=N  149 ± 9  -152 ± 9
CCC(=N)SN.N#N.[C-]#[O+] >> CC/C(=N/C(=O)N=N)SN  318 ± 3  200 ± 3
C=C(C)CS.Cl[C@]1(Br)[C@H]2O[C@H]21 >> C[C@]1(CS)C[C@H]1[C@](Cl)(Br)C=O  169 ± 9  -306 ± 3
B[C@H](C)[C@H](OC)C(=C)F >> CO[C@H]1[C@@H](C)BC[C@@H]1F  72 ± 3  -110 ± 3
B[C@H](C)[C@H](OC)C(=C)F >> B/C(C)=C/C(=C)F.CO  213 ± 3  42 ± 3
B[C@H](C)[C@H](OC)C(=C)F >> BC(C)/C=C(/C)F.C=O  215 ± 3  26 ± 3
B[C@H](C)[C@H](OC)C(=C)F >> C/C=C(/OC)C(C)BF  258 ± 3  -238 ± 3
CC(O)C1=NCCC=C1 >> CC(O)C1=CCCC=N1  203 ± 3  12 ± 3
CC(O)C1=NCCC=C1 >> CC(O)C1=CC=CCN1  213 ± 3  21 ± 3
CC(O)C1=NCCC=C1 >> C[C@H](O)[C@@]12C[C@@H]1CC=N2  296 ± 3  49 ± 3
CC(O)C1=NCCC=C1 >> C/C(O)=C1/C=CCCN1  298 ± 3  26 ± 3
CC(O)C1=NCCC=C1 >> C[C@H]1O[C@@H]2CCCN=C12  365 ± 3  82 ± 3
CC/C=C(/Cl)Br.NO[C@H]1N[C@@H]1F >> CCC[C@](Cl)(Br)NO[C@H]1N[C@@H]1F  240 ± 4  -99 ± 4
CC/C=C(/Cl)Br.NO[C@H]1N[C@@H]1F >> CCC[C@@](Cl)(Br)N1[C@H](F)[C@H]1ON  267 ± 4  -88 ± 4
C=NC1=CC(C)N=N1 >> C=NC1=NN=C(C)C1  104 ± 2  -37 ± 2
C=NC1=CC(C)N=N1 >> C=Nc1cc(C)[nH]n1  112 ± 2  -112 ± 2
C=NC1=CC(C)N=N1 >> C=NC1=NN=CC1C  173 ± 2  -17 ± 2
C=NC1=CC(C)N=N1 >> C=Nc1ccn(C)n1  180 ± 2  -88 ± 2
C=NC1=CC(C)N=N1 >> C=NC1=NN2CC2C1  318 ± 9  60 ± 2
ClC12CP1S2.OCCC(F)S >> C=C(Cl)P([S-])[SH+]C(F)CCO  118 ± 9  -80 ± 3
COC1=C=CCCC1(O)F >> COC1=C=CCCC1=O.F  179 ± 3  35 ± 3
COC1=C=CCCC1(O)F >> COC#CCCCC(=O)F  223 ± 3  -58 ± 3
COC1=C=CCCC1(O)F >> COC1=C[C@H]2C[C@H]2[C@]1(O)F  325 ± 3  -118 ± 3
COC1=C=CCCC1(O)F >> CCC=C=C(OC)C(=O)F  358 ± 3  -83 ± 3
CC/C(C)=C(\C)C(C)(C)C >> C.C=C(CC)C(C)=C(C)C  330 ± 2  55 ± 2
CC/C(C)=C(\C)C(C)(C)C >> CC(C(C)(C)C)C1(C)CC1  345 ± 9  11 ± 2